Lowest calculated barriers found (gas phase, no zero-point energy; reactants and products apart; machine-learned potential, ±0.8 kcal/mol)

Reactions of N#C[Si](O)(F)Cl.OC1=CC1(F)Cl
  N#C[Si](O)(F)Cl.O=C=CC(F)Cl   ΔE = -34.0 kcal/mol; barrier 45.5 kcal/mol
  O=C1[C@@H](/N=C/[Si@@](O)(F)Cl)[C@@]1(F)Cl   ΔE = 3.0 kcal/mol; barrier 47.0 kcal/mol

* * *

Reactions of C=C1NC/C1=C(/O)OF
  CC1=C(C(=O)OF)CN1   ΔE = -26.9 kcal/mol; barrier 14.1 kcal/mol